Lowest calculated barriers found (gas phase, electronic energies; reactants and products apart; closed-shell steps only)

reaction, barrier, reaction energy (kcal/mol)
C=C1SC1(C)C(=N)N=C(C)C >> C=C1SC1(C)C#N.CC(C)=N  63 ± 1  12 ± 1
C=C1SC1(C)C(=N)N=C(C)C >> C=C1SC1=C.CC(C)N=C=N  76 ± 1  36 ± 1
C1C[C@H]2C[C@H]2O1.O=BOC(=O)F >> O=BOC(=O)[C@H]1CCO[C@@H](F)C1  36 ± 1  -39 ± 1
BC1CC1.C/C=C(\Cl)CN >> C[C@H](BC1CC1)[C@H](Cl)CN  6 ± 1  -30 ± 1
C=C(N)C(N)O.OC#CCCS >> N=C(C/C(=C/O)CCS)C(N)O  40 ± 1  -47 ± 1
C=C1P/C(=C/[SiH3])CP1C[SiH3] >> C=C1P(C[SiH3])C[C@H]2[C@@H]([SiH3])P12  46 ± 2  -4 ± 1
C=C1P/C(=C/[SiH3])CP1C[SiH3] >> [SiH3]/C=C1\CP(C[SiH3])C2CP12  47 ± 2  -5 ± 1
C=C1P/C(=C/[SiH3])CP1C[SiH3] >> C=C1P/C(=P/C[SiH3])CC1[SiH3]  58 ± 1  6 ± 1
C=C1P/C(=C/[SiH3])CP1C[SiH3] >> [SiH3]/C=C1\CP2C[SiH2]CC2P1  59 ± 1  -23 ± 1
C=C1P/C(=C/[SiH3])CP1C[SiH3] >> [SiH3]/C=C\CP(C[SiH3])C1=PC1  63 ± 2  27 ± 1
C=C1P/C(=C/[SiH3])CP1C[SiH3] >> C=C1PC2(C[SiH3])CP1C[SiH2]2  64 ± 1  -22 ± 1
C=C1P/C(=C/[SiH3])CP1C[SiH3] >> CC(=P)P(C[SiH3])CC#C[SiH3]  75 ± 1  25 ± 1
C=C1P/C(=C/[SiH3])CP1C[SiH3] >> CC1=P(C[SiH3])=C/C(=C\[SiH3])P1  77 ± 1  32 ± 4
C=C(/C=C(\C)CP)C(C)=O >> C=C(/C=C(\C)C(C)=O)CP  37 ± 1  -1 ± 1
C=C(/C=C(\C)CP)C(C)=O >> CC(=O)/C(C)=C/C1(C)CP1  47 ± 1  -4 ± 1
C=C(/C=C(\C)CP)C(C)=O >> C=C(C(C)=O)[C@H]1C[C@@H]1CP  73 ± 2  8 ± 1
CC[C@H]1OC2=NC[C@@]1(C)C2=O >> CC/C=C(\C)CN=C=O.[C-]#[O+]  13 ± 1  -74 ± 1
CC[C@H]1OC2=NC[C@@]1(C)C2=O >> CC[C@H]1OC(=C=O)N2C[C@@]12C  35 ± 2  -30 ± 1
CC[C@H]1OC2=NC[C@@]1(C)C2=O >> CC[C@H]1O[C@]2(C=O)N=C[C@]12C  45 ± 1  -31 ± 1
CC(O)(C#CN)CCO >> C[C@]1(O)CCO[C@H]1[C]N  51 ± 1  -1 ± 1
CC(O)(C#CN)CCO >> C[C@]1(O)CCO[C@@H]1[C]N  53 ± 1  1 ± 1
CC(O)(C#CN)CCO >> CC(=C=C=N)CCO.O  58 ± 1  12 ± 1
CC(O)(C#CN)CCO >> C#CN.CC(=O)CCO  65 ± 1  10 ± 1
CC(O)(C#CN)CCO >> C=C(C#CN)CCO.O  68 ± 1  14 ± 1
CC(O)(C#CN)CCO >> C/C(C#CN)=C\CO.O  69 ± 1  13 ± 1
CC(O)(C#CN)CCO >> CC1(O)C=C(N)OCC1  73 ± 1  -39 ± 1